Calculated reactions (gas phase, electronic energies; relative to separate molecules; from a machine-learned potential, ±1 kcal/mol)

**C=C(C)/N=C/Br.C[C@@]12B[C@@H]1O2**

| product | barrier (kcal/mol) | kind |
|---|---|---|
| C/C(CB1[C@@H]2O[C@]12C)=N/CBr | 18 | addition |

---

**C=Cc1cc(=O)so1.ON=C1CCC1**

| product | barrier (kcal/mol) | kind |
|---|---|---|
| O=C1SOC2=CCN(O)C3(CCC3)C12 | 26 | [4+2] cycloaddition |
| O=c1cc(CCN(O)C2=CCC2)os1 | 41 | addition |
| O=c1cc(CCON=C2CCC2)os1 | 48 | addition |